Retro-[4+2] cycloaddition: 10 computed examples (gas phase, electronic energies; products apart; closed-shell steps only; from a machine-learned potential)

(reaction energy, barrier; kcal/mol)
CCN1OC=CSC1(C)F → CC/N=C(\C)F.O=CC=S: -12.8 ± 0.7, 19.4 ± 0.7
CCN1OC=CSC1(C)F → CC/N=C(/C)F.O=CC=S: -15.3 ± 0.7, 21.1 ± 0.7
CC1(C)CC=C=C([SiH3])O1 → C=CC#C[SiH3].CC(C)=O: -12.4 ± 0.6, 30.0 ± 0.6
CC1CN=CN(C)O1 → C=N/C=N/C.CC=O: -3.3 ± 0.6, 32.3 ± 0.6
CC1=C(O)N2CCC1C2 → C=C.CC1=CCN=C1O: +6.0 ± 0.6, 34.9 ± 0.6
CC1(C)OCC=NS1 → C=CN=S.CC(C)=O: +34.0 ± 2.1, 46.9 ± 0.6
CC(OCN)C1=CCCOC1 → C=CC(=C)C(C)OCN.C=O: +32.4 ± 0.8, 57.1 ± 0.8
C1NCSCN1 → C=N.C=[NH+]C[S-]: +62.8 ± 0.5, 57.4 ± 0.4
CC1CCC(N)=NO1 → C=C(N)N=O.C=CC: +49.6 ± 0.6, 66.0 ± 0.6
C=C1N=CN(OC)CC1=S → C=C=N/C=N/OC.C=C=S: +48.2 ± 0.7, 77.6 ± 0.7